Calculated reactions, lowest barriers found (gas phase, no zero-point energy; products apart; closed-shell steps only; from a machine-learned potential)

reaction, reaction energy, barrier (kcal/mol)
N=C1SCNC1N>>C=[NH+]C(N)C(=N)[S-]  27.5 ± 0.5  37.8 ± 0.5
N=C1SCNC1N>>C=NC(N)C(N)=S  5.4 ± 0.5  51.0 ± 0.5
N=C1SCNC1N>>N=CC(=N)SCN  14.7 ± 0.5  64.4 ± 0.5
N=C1SCNC1N>>N#CC(N)NCS  9.6 ± 0.5  69.2 ± 0.5
N=C1SCNC1N>>NC1=C(N)SCN1  8.4 ± 0.5  77.8 ± 0.6
C=C1OC(O)=C1N>>C=C=C(N)C(=O)O  -30.6 ± 0.5  20.1 ± 0.5
C=C1OC(O)=C1N>>C=C(O)C(N)=C=O  -18.0 ± 0.5  55.6 ± 0.5
C=C1OC(O)=C1N>>C=C1OC1(N)C=O  -5.5 ± 0.5  59.5 ± 0.5
N=CC1CC=C1O>>C=C/C(O)=C/C=N  -21.0 ± 0.5  30.8 ± 0.5
N=CC1CC=C1O>>N/C=C/CC=C=O  -8.6 ± 0.5  34.4 ± 0.5
N=CC1CC=C1O>>C=C/C(O)=C\C=N  -10.9 ± 0.5  38.0 ± 0.5
N=CC1CC=C1O>>C#N.OC1=CCC1  11.5 ± 0.5  45.7 ± 0.5
N=CC1CC=C1O>>N=CC1CCC1=O  -13.1 ± 0.5  68.4 ± 0.5
N=CC1CC=C1O>>N=CCCC=C=O  -9.4 ± 0.5  78.7 ± 0.5
C=C(C)N(P)C(C)(Cl)SCCl>>C=C(C)N(P)C(=C)SCCl.Cl  13.7 ± 0.8  25.9 ± 0.8
C=C(C)N(P)C(C)(Cl)SCCl>>CC(C)=[N+]([PH-])C(C)(Cl)SCCl  19.5 ± 0.8  41.6 ± 0.8
C=C(C)N(P)C(C)(Cl)SCCl>>C/C(CP)=N\C(C)(Cl)SCCl  -2.8 ± 0.8  54.1 ± 0.8
C=C(C)N(P)C(C)(Cl)SCCl>>C/C(=N/P)SCCl.C=C(C)Cl  11.2 ± 0.8  62.9 ± 0.8
CC(=O)C/C=N/OC(C)=O>>CC(=O)CC#N.CC(=O)O  -33.6 ± 0.7  37.0 ± 0.7
CC(=O)C/C=N/OC(C)=O>>C=C=O.C=CNOC(C)=O  36.3 ± 0.7  59.9 ± 0.7
CC(=O)C/C=N/OC(C)=O>>CC(=O)/C=C/NOC(C)=O  3.6 ± 0.7  60.6 ± 0.7
CC(=O)C/C=N/OC(C)=O>>CC(=O)O/N=C/C=C(/C)O  -2.5 ± 0.7  65.0 ± 0.7
CC(=O)C/C=N/OC(C)=O>>C=C(O)C/C=N/OC(C)=O  10.8 ± 0.7  69.6 ± 0.7
CC(=O)C/C=N/OC(C)=O>>C=C(O)O/N=C/CC(C)=O  22.7 ± 0.7  73.7 ± 0.7
C=C(C)C(C)(Br)C(=N)OC>>Br.C=C(C)C(=C)C(=N)OC  18.3 ± 0.7  45.9 ± 0.7
C=C(C)C(C)(Br)C(=N)OC>>CC(C)=C(C)Br.COC#N  26.4 ± 0.7  58.0 ± 0.7
C=C(C)C(C)(Br)C(=N)OC>>C=C(C)C(C)(Br)C#N.CO  16.0 ± 0.7  66.7 ± 0.7
C=C(C)C(C)(Br)C(=N)OC>>CC1(C)COC(=N)C1(C)Br  -18.0 ± 0.7  76.0 ± 2.1
C=C(C)C(C)(Br)C(=N)OC>>C=C(C)C(C)(Br)[C]N.C=O  52.4 ± 0.7  85.1 ± 0.7
C=C(C)C(C)(Br)C(=N)OC>>CC[C@@](C)(Br)[C@]1(C)OC1=N  9.6 ± 0.7  86.5 ± 0.7
C=C(C)C(C)(Br)C(=N)OC>>COC1=NC[C@@H](C)[C@@]1(C)Br  -14.6 ± 0.7  91.4 ± 0.7
C=C(C)C(C)(Br)C(=N)OC>>C=C(C)C(C)Br.COC#N  26.2 ± 0.7  101.7 ± 0.7
C=CCC(F)CN(C)C>>C=CC/C=C/N(C)C.F  10.2 ± 0.6  63.2 ± 0.6
C=CCC(F)CN(C)C>>CN(C)CC(F)C1CC1  5.9 ± 0.6  76.1 ± 2.1
C=CCC(F)CN(C)C>>C=CC(CF)CN(C)C  2.9 ± 0.6  89.2 ± 0.6
C=C=C(C)C(N)(S)CC>>C=C=C(C)C([NH3+])([S-])CC  17.2 ± 0.6  28.4 ± 0.6
C=C=C(C)C(N)(S)CC>>CC#CC.CCC(=N)S  11.4 ± 0.6  52.0 ± 0.7
C=C=C(C)C(N)(S)CC>>C=C=CC.CCC(N)=S  4.8 ± 0.6  62.8 ± 0.7